Calculated reactions (gas phase, electronic energies; relative to separate molecules; closed-shell steps only; from a machine-learned potential)

# N#C[SiH3]
* C1=N[SiH2]1, activation energy 88.7 ± 2.0 kcal/mol


# C[C@@H](N)O[C@@]1(F)CCO1
* CC=N.OC1(F)CCO1, activation energy 39.2 ± 0.6 kcal/mol
* C=C.CC(N)OC(=O)F, activation energy 56.4 ± 0.6 kcal/mol  (retro-[2+2] cycloaddition)
* C[C@H]1NCC[C@](O)(F)O1, activation energy 68.5 ± 0.7 kcal/mol
* CC(N)OC(=O)CCF, activation energy 71.9 ± 0.6 kcal/mol
* C.N=COC1(F)CCO1, activation energy 95.8 ± 2.1 kcal/mol  (loss of methane)


# CC1=NC(=S)/C(=N\N)C1
* CC1=NC(S)=C(N=N)C1, activation energy 15.9 ± 0.6 kcal/mol  ([1,5] hydrogen shift)
* CC1C=C(N=N)C(S)=N1, activation energy 45.9 ± 0.6 kcal/mol
* CC1=NC(=S)C(NN)=C1, activation energy 75.0 ± 0.6 kcal/mol  ([1,3] hydrogen shift)
* CC1=C/C(=N/N)C(S)=N1, activation energy 80.8 ± 0.6 kcal/mol  ([1,5] hydrogen shift)


# COC(C)=C=C(C)CC(O)Br
* Br.COC(C)=C=C(C)CC=O, activation energy 29.4 ± 0.8 kcal/mol  (loss of hydrogen bromide)
* CC(=O)/C(C)=C(/C)CC(O)Br, activation energy 66.8 ± 0.8 kcal/mol  ([1,3] shift of a group)
* CO/C(C)=C1\O[C@@H](Br)C[C@@H]1C, activation energy 76.9 ± 0.8 kcal/mol
* COC(C)=C=C(C)C.O=CBr, activation energy 88.5 ± 0.8 kcal/mol
* C.COC#C/C(C)=C\C(O)Br, activation energy 100.0 ± 0.8 kcal/mol  (loss of methane)


# O=C1C[SiH2]1.OC1(Br)CC=N1
* CC(=O)[SiH2]/N=C/CC(=O)Br, activation energy -2.9 ± 0.7 kcal/mol


# C#C/C(O)=C\C.C=CC([SiH3])=S
* C#C[C@@]1(O)SC([SiH3])=CC[C@H]1C, activation energy 12.0 ± 0.8 kcal/mol  ([4+2] cycloaddition)


# CC=C=C(C)C(C)(C=O)ON
* CC#C[C@@]1(C)[C@@H](O)[C@@]1(C)ON, activation energy 45.3 ± 0.8 kcal/mol
* CC=C=C(C)[C@@]1(C)ON[C@@H]1O, activation energy 47.3 ± 0.8 kcal/mol
* C=C1/C(=C\C)[C@@H](O)[C@]1(C)ON, activation energy 58.9 ± 0.8 kcal/mol


# COC(C)(N)C(C)(C)S
* CC(=N)C(C)(C)S.CO, activation energy 52.3 ± 0.6 kcal/mol  (loss of methanol)
* C=C(N)C(C)(C)S.CO, activation energy 55.9 ± 0.6 kcal/mol  (loss of methanol)
* COC(C)(C)C(C)(N)S, activation energy 65.4 ± 0.7 kcal/mol
* CC(C)=S.COC(C)N, activation energy 72.8 ± 0.7 kcal/mol
* CSC(C)(C)C(C)=O.N, activation energy 73.2 ± 0.6 kcal/mol  (loss of ammonia)
* CC(C)S.COC(C)=N, activation energy 97.6 ± 0.6 kcal/mol


# CCOC(C)(Br)OC
* Br.C=C(OC)OCC, activation energy 23.0 ± 0.6 kcal/mol  (loss of hydrogen bromide)
* CCBr.COC(C)=O, activation energy 53.0 ± 0.7 kcal/mol
* C=C.COC(C)(O)Br, activation energy 54.9 ± 0.7 kcal/mol  (loss of ethylene)
* C=C(Br)OCC.CO, activation energy 81.3 ± 0.6 kcal/mol  (loss of methanol)
* C=C(Br)OC.CCO, activation energy 82.6 ± 0.6 kcal/mol  (loss of ethanol)


# N[C@@]12CC=C=N[C@]1(F)[C@H](Cl)O2
* [NH2+]=C1CC=C2[N-][C@]2(F)[C@H](Cl)O1, activation energy 37.7 ± 0.8 kcal/mol  ([1,4] shift of a group)
* N=C1CC=C=N[C@]1(F)[C@@H](O)Cl, activation energy 61.4 ± 0.8 kcal/mol


# C=C1N(O)COC(=O)C1(C)F
* CC1=[N+]([O-])COC(=O)C1(C)F, activation energy 34.5 ± 0.8 kcal/mol  ([1,4] hydrogen shift)
* C=C1C(=C)N(O)COC1=O.F, activation energy 58.3 ± 0.8 kcal/mol  (loss of hydrogen fluoride)
* C=C(N(O)C=O)C(C)(F)C=O, activation energy 67.0 ± 0.8 kcal/mol
* CC(F)(C(=O)OCO)C1=NC1, activation energy 83.3 ± 2.1 kcal/mol
* C=C1N=COC(=O)C1(C)F.O, activation energy 94.0 ± 0.8 kcal/mol  (loss of water)
* C#CN(O)CO/C(O)=C(/C)F, activation energy 95.1 ± 0.8 kcal/mol


# C=C(C)/C(CF)=N/C
* CC1=C(CF)N(C)C1, activation energy 47.0 ± 0.6 kcal/mol  (ring closure (ring of 4))
* C=C1CC1(CF)NC, activation energy 53.2 ± 0.6 kcal/mol
* C/N=C1\C(F)C1(C)C, activation energy 69.2 ± 2.1 kcal/mol
* C=NC(=C)C(=C)C.F, activation energy 71.1 ± 0.6 kcal/mol  (loss of hydrogen fluoride)
* C=C(C)/C(=C\F)NC, activation energy 84.4 ± 0.6 kcal/mol  ([1,3] hydrogen shift)